Computed barriers for different R in [R]C1CS1 with ammonia (gas phase, electronic energies; relative to separate molecules; lowest routes found; machine-learned potential)

R = methoxy: COC1CS1.N → COC(N)CS

barrier, kJ/mol
N.OC1CS1 → NC(O)CS: 153 ± 1
COC1CS1.N → COC(N)CS: 155 ± 2
FC(F)(F)OC1CS1.N → NC(CS)OC(F)(F)F: 194 ± 3
CC(=O)CC1CS1.N → CC(=O)CC(N)CS: 195 ± 2
FCC1CS1.N → NC(CF)CS: 209 ± 2
C1CS1.N → NCCS: 209 ± 1
FC(F)(F)C1CS1.N → NC(CS)C(F)(F)F: 228 ± 2